Calculated relative energies of isomers, eV (gas phase, no zero-point energy; best shapes found; machine-learned potential, ±0.03 eV)

C[C@H]1C[C@@]2(F)CN2C1=O  0.00
C[C@H]1C[C@]2(F)CN2C1=O  0.01
CC(=C=O)CC1(F)CN1  1.05
[CH2-]/[NH+]=C(/F)CC(C)=C=O  2.28